Loss of methanethiol, calculated (gas phase, electronic energies; products apart; closed-shell steps only; machine-learned potential, ±0.6 kcal/mol)

barrier, reaction energy in kcal/mol
CSC(=S)CCC=O>>CS.O=CCC=C=S  68.9  +37.2
CS[C@H](S)[C@@H](N)[C@@](C)(Cl)CN>>CS.C[C@](Cl)(CN)[C@H](N)C=S  37.7  +20.5
CSC(C)(O)PO>>C=C(O)PO.CS  63.1  +22.9
CCBSC(O)CS>>CCBSC=O.CS  93.6  +14.9